Calculated reactions, lowest barriers found (gas phase, electronic energies; products apart; closed-shell steps only; machine-learned potential)

From O=[N+]([O-])CC#CF
→ C=C=C(F)ON=O: barrier 126 ± 2 kJ/mol, energy change -64 ± 2 kJ/mol
→ [O-]/[N+](O)=C\C#CF: barrier 255 ± 2 kJ/mol, energy change 34 ± 2 kJ/mol
→ O=NOCC#CF: barrier 268 ± 2 kJ/mol, energy change 4 ± 2 kJ/mol

---

From C#CCCC=C
→ C=C=C.C=C=C: barrier 295 ± 1 kJ/mol, energy change 145 ± 1 kJ/mol
→ CC1C=C=CC1: barrier 323 ± 8 kJ/mol, energy change 128 ± 8 kJ/mol
→ C=C1C=CCC1: barrier 331 ± 1 kJ/mol, energy change -145 ± 1 kJ/mol

---

From O=C(O)C#CCC1CC1
→ C#CCC1CC1.O=C=O: barrier 265 ± 2 kJ/mol, energy change -29 ± 2 kJ/mol
→ OC(O)=C=C=CC1CC1: barrier 267 ± 2 kJ/mol, energy change 127 ± 2 kJ/mol
→ C1=CC1.C=C=CC(=O)O: barrier 297 ± 2 kJ/mol, energy change 201 ± 2 kJ/mol
→ O.O=C=C=C=CC1CC1: barrier 324 ± 2 kJ/mol, energy change 158 ± 2 kJ/mol
→ OC(O)=C=C1CC12CC2: barrier 352 ± 2 kJ/mol, energy change 208 ± 2 kJ/mol
→ O=C(O)C1=CCC12CC2: barrier 392 ± 2 kJ/mol, energy change -36 ± 2 kJ/mol

---

From COC(=O)C#CCc1cccs1
→ COC([O-])=C=C/C=C1\C=CC=[S+]1: barrier 271 ± 4 kJ/mol, energy change 164 ± 9 kJ/mol
→ CO.O=C=C=C=Cc1cccs1: barrier 305 ± 4 kJ/mol, energy change 161 ± 4 kJ/mol
→ C=C1C=CC(C#CC(=O)OC)S1: barrier 380 ± 4 kJ/mol, energy change 73 ± 4 kJ/mol

---

From FC(F)C#CC[SiH3]
→ C=C=C([SiH3])C(F)F: barrier 208 ± 2 kJ/mol, energy change -22 ± 2 kJ/mol
→ FC(F)/C=C1\C[SiH2]1: barrier 241 ± 2 kJ/mol, energy change 8 ± 2 kJ/mol
→ FC=C=C(F)C[SiH3]: barrier 276 ± 2 kJ/mol, energy change 37 ± 2 kJ/mol
→ F.FC=C=C=C[SiH3]: barrier 300 ± 2 kJ/mol, energy change 104 ± 2 kJ/mol
→ C=C=C=C(F)F.[SiH4]: barrier 330 ± 2 kJ/mol, energy change 190 ± 2 kJ/mol
→ FC(F)=C=C=C[SiH3].[H][H]: barrier 358 ± 2 kJ/mol, energy change 195 ± 2 kJ/mol

---

From C#CC#CCC1CCC1
→ C#CC=C=C.C1=CCC1: barrier 269 ± 2 kJ/mol, energy change 143 ± 2 kJ/mol

---

From N#CCC#CC(F)(F)F
→ N#CCC(F)=C=C(F)F: barrier 288 ± 3 kJ/mol, energy change 61 ± 3 kJ/mol
→ N#CC1C=C1C(F)(F)F: barrier 313 ± 3 kJ/mol, energy change 57 ± 3 kJ/mol
→ F.N#CC=C=C=C(F)F: barrier 314 ± 3 kJ/mol, energy change 135 ± 3 kJ/mol
→ N#CCC1=C(F)C1(F)F: barrier 359 ± 3 kJ/mol, energy change 110 ± 3 kJ/mol

---

From Fc1ccc(CC#CS)cc1
→ Fc1ccc(CC=C=S)cc1: barrier 189 ± 3 kJ/mol, energy change -55 ± 3 kJ/mol
→ Fc1ccc(/C=C\[C]S)cc1: barrier 254 ± 3 kJ/mol, energy change 107 ± 3 kJ/mol
→ F[C@@]12C=C[C@]3(C=C1)CC3=C2S: barrier 263 ± 4 kJ/mol, energy change 210 ± 4 kJ/mol